Computed reactant, transition state and product (gas phase, no zero-point energy; ±0.6 kcal/mol)

FC(F)(F)O[C@@H]1C[C@H]1Cl → FC(F)(F)OC/C=C/Cl

Reactant (Å):
C 1.7 -0.0 -0.3
C 0.6 0.2 -1.2
C 0.3 -0.4 0.1
Cl 0.4 -0.7 -2.7
O -0.3 0.3 1.1
C -1.6 0.3 1.2
F -2.1 -0.9 1.3
F -2.0 1.0 2.2
F -2.1 0.8 0.1
H 2.1 0.8 0.2
H 2.4 -0.8 -0.5
H 0.2 1.2 -1.3
H 0.1 -1.5 0.1

Transition state (Å), 70.0 kcal/mol above it:
C 1.0 0.2 -0.8
C 1.1 0.4 -2.1
C -0.3 -0.0 -0.1
Cl 2.5 0.1 -3.0
O -0.4 0.6 1.2
C -1.2 0.0 2.1
F -0.8 -1.2 2.4
F -1.3 0.8 3.1
F -2.5 -0.1 1.6
H 1.8 0.4 -0.1
H 0.8 -1.0 -0.6
H 0.2 0.5 -2.8
H -1.2 -0.3 -0.6

Product (Å), at -7.9 kcal/mol:
C 1.1 0.0 -0.8
C 1.1 0.5 -2.1
C -0.1 -0.4 -0.1
Cl 2.5 0.9 -3.0
O -0.3 0.5 1.0
C -1.2 0.1 1.9
F -0.8 -1.1 2.5
F -1.3 1.0 2.9
F -2.4 -0.1 1.4
H 2.0 -0.1 -0.3
H -0.1 -1.4 0.2
H 0.1 0.6 -2.6
H -1.0 -0.3 -0.7

Changing bonds at start, saddle and product (Å; atoms numbered as listed): C1–H11 1.08, 1.19, 2.13; C2–C3 1.49, 2.52, 2.45; C3–H11 2.20, 1.58, 1.09